Lowest calculated barriers found (electronic energies, gas phase; products apart; ±0.4 kcal/mol)

{
 "reactant": "C=C(O)C(C)(OC)OCO",
 "reactions_kcal_mol": [
  {
   "product": "CO[C@@]1(C)OCO[C@@]1(C)O",
   "reaction_energy": -18.9,
   "barrier": 39.8
  },
  {
   "product": "C=C(O)C(C)(O)OC.C=O",
   "reaction_energy": 13.1,
   "barrier": 46.5,
   "type": "loss of formaldehyde"
  },
  {
   "product": "CO/C(C)=C(\\C)O.O=CO",
   "reaction_energy": -4.0,
   "barrier": 48.0,
   "type": "loss of formic acid"
  },
  {
   "product": "C/C(O)=C(\\C)OCO.C=O",
   "reaction_energy": 14.8,
   "barrier": 49.4,
   "type": "loss of formaldehyde"
  },
  {
   "product": "C#CC(C)(OC)OCO.O",
   "reaction_energy": 32.3,
   "barrier": 77.9,
   "type": "loss of water"
  }
 ]
}